Calculated reaction path (electronic energies, gas phase; ±0.7 kcal/mol)

CC/N=C(/CF)C(=O)Cl → C/C=N\C(Cl)(C=O)CF

Start (Å)
C 0.839 1.039 -1.951
C -0.401 0.422 -1.327
N -0.010 -0.699 -0.484
C -0.211 -0.651 0.759
C 0.174 -1.765 1.694
F 0.831 -2.764 1.037
C -0.889 0.498 1.477
O -2.017 0.528 1.835
Cl 0.233 1.843 1.798
H 1.481 1.464 -1.181
H 0.557 1.833 -2.639
H 1.404 0.285 -2.494
H -1.043 0.014 -2.107
H -0.978 1.184 -0.793
H -0.727 -2.175 2.156
H 0.823 -1.374 2.481

Saddle point (Å), 46.0 kcal/mol above the start
C 0.822 1.121 -1.924
C -0.188 0.151 -1.429
N 0.154 -0.790 -0.551
C -0.180 -0.744 0.657
C 0.112 -1.722 1.734
F 0.814 -2.795 1.255
C -1.026 0.530 0.972
O -1.975 0.536 1.710
Cl 0.586 1.706 1.550
H 1.511 1.387 -1.127
H 0.319 2.011 -2.297
H 1.370 0.671 -2.755
H -1.055 -0.069 -2.048
H -1.056 0.961 -0.153
H -0.833 -2.061 2.162
H 0.689 -1.212 2.506

Product (Å), 5.7 kcal/mol from the start
C 1.416 0.167 -1.765
C -0.017 -0.256 -1.637
N -0.812 -0.228 -0.645
C -0.496 0.210 0.674
C 0.060 -0.919 1.521
F 1.253 -1.361 0.992
C -1.803 0.721 1.275
O -2.231 0.348 2.334
Cl 0.585 1.671 0.809
H 1.979 0.006 -0.853
H 1.466 1.226 -2.020
H 1.871 -0.394 -2.578
H -0.466 -0.654 -2.543
H -2.321 1.461 0.644
H -0.648 -1.744 1.515
H 0.229 -0.575 2.537

Bond lengths, start to saddle to product (Å; atoms in order): C2–H14 1.10, 1.74, 3.67; C7–Cl9 1.78, 2.08, 2.61; C4–Cl9 2.74, 2.72, 1.82; C7–H14 2.37, 1.21, 1.10


C=C(F)[C@H](N)CO[C@@](C)(N)Cl → C=C(F)C(N)COC(C)=[NH2+].[Cl-] (dissociation)

Start (Å)
C 1.769 -1.084 1.707
C 1.527 -1.843 0.650
F 1.821 -3.157 0.696
C 0.964 -1.457 -0.683
N 2.015 -1.599 -1.685
C 0.345 -0.068 -0.695
O -0.790 -0.071 0.155
C -1.404 1.129 0.394
C -1.742 1.953 -0.827
N -2.536 0.848 1.174
Cl -0.171 2.219 1.385
H 2.203 -1.518 2.595
H 1.511 -0.038 1.704
H 0.182 -2.181 -0.923
H 1.649 -1.467 -2.618
H 2.746 -0.916 -1.533
H 0.049 0.163 -1.720
H 1.066 0.683 -0.361
H -2.369 1.349 -1.481
H -0.846 2.269 -1.352
H -2.287 2.842 -0.524
H -2.959 1.694 1.526
H -2.292 0.243 1.946

Saddle point (Å), 19.4 kcal/mol above the start
C 2.141 0.015 0.943
C 1.493 -1.076 0.571
F 1.149 -2.009 1.469
C 0.999 -1.402 -0.813
N 2.094 -1.418 -1.771
C -0.090 -0.418 -1.227
O -1.196 -0.526 -0.301
C -1.690 0.504 0.316
C -1.235 1.893 0.062
N -2.805 0.264 0.971
Cl -0.644 0.938 2.844
H 2.380 0.196 1.978
H 2.403 0.762 0.208
H 0.564 -2.401 -0.769
H 1.761 -1.539 -2.718
H 2.633 -0.564 -1.728
H -0.494 -0.674 -2.205
H 0.300 0.594 -1.241
H -1.468 2.147 -0.977
H -0.171 1.977 0.250
H -1.745 2.563 0.742
H -2.925 0.873 1.773
H -3.002 -0.708 1.153

Product (Å), 3.9 kcal/mol from the start
C 2.872 -0.319 0.460
C 1.644 -0.765 0.250
F 0.797 -0.913 1.293
C 0.999 -1.156 -1.045
N 1.958 -1.036 -2.128
C -0.261 -0.332 -1.344
O -1.330 -0.595 -0.428
C -1.635 0.262 0.537
C -1.010 1.606 0.648
N -2.534 -0.099 1.373
Cl -3.212 1.870 3.296
H 3.196 -0.072 1.458
H 3.557 -0.238 -0.366
H 0.701 -2.204 -0.963
H 1.603 -1.465 -2.971
H 2.155 -0.064 -2.335
H -0.643 -0.631 -2.319
H -0.021 0.729 -1.372
H -1.216 2.186 -0.251
H 0.068 1.512 0.769
H -1.440 2.109 1.512
H -2.863 0.626 2.190
H -2.934 -1.020 1.263

Bond lengths, start to saddle to product (Å; atoms in order): C8–Cl11 1.92, 2.77, 3.56